Calculated relative energies of isomers, kcal/mol (electronic energies, gas phase; best shapes found)

C[C@@H]1CC[C@@H]2CC[C@H]1S2 < C[C@H]1C=CC[C@H](S)CC1 < C[C@@H]1CCC=CC[C@H]1S
0.0, 19.1 ± 0.6, 20.4 ± 0.6

C[C@@H](Br)C(=S)[C@H](F)C=O < CC(Br)(C=O)/C(S)=C/F < C/C(Br)=C(/S)C(F)C=O < C/C(Br)=C(S)/C(F)=C/O < C[C@@]1(Br)C(=S)[C@H](F)[C@@H]1O
0.0, 0.7 ± 0.6, 1.3 ± 0.6, 5.4 ± 0.6, 8.5 ± 0.6

CC1=CC(C)CC1=N < CC1=CC(C)=C(N)C1 < CC1=CC(C)C=C1N < CC1=CC(N)C(C)=C1
0.0, 4.4 ± 0.6, 5.0 ± 0.6, 9.8 ± 0.6

O=C(F)NC(=O)NO < NC(=O)NOC(=O)F < O=C1NOC(O)(F)N1 < OC1=NOC(O)(F)N1 < OC1=NC(O)(F)ON1
0.0, 2.6 ± 0.6, 5.6 ± 0.6, 14.7 ± 0.6, 18.4 ± 0.6

C[C@@]1(N)C=C[C@@H](N)C1 < CC(=N)/C=C\C(C)N < CC(C)(N)/C=C\C=N < C=CC(N)CC(C)=N < C[C@]1(N)C[C@H]1/C=C\N
0.0, 8.3 ± 0.6, 11.0 ± 0.6, 11.4 ± 0.6, 17.6 ± 0.6

C=NNC(=O)C(=N)Cl < C=[NH+]/N=C(\[O-])C(=N)Cl < C=N/N=C(/O)C(=N)Cl
0.0, 11.6 ± 0.6, 13.0 ± 0.6

CCC(C(=O)Br)=C(C)C < CC(C)=C1CCOC1Br ≈ CC(C)=C(C=O)CCBr < CC(C)(Br)C1=COCC1
0.0, 6.1 ± 0.6, 6.1 ± 0.6, 7.0 ± 0.6

O=C(CCl)OCN1CC1 < C=CCNOC(=O)CCl < O=C(CCl)ON1CCC1 < O=NCCCC(=O)CCl < O/C(=C/Cl)ON1CCC1
0.0, 20.0 ± 0.6, 23.6 ± 0.6, 26.6 ± 0.6, 44.3 ± 0.6

CC1(C)CCCC1(N)C=O < CC1(C)CCC=C1C(N)O < CC1(C)CCC[C@@]12N[C@H]2O < CCCC(C)(C)C1=NC1O < CC1(C)CCC[C-]1/[NH+]=C/O < CC1(C)CCC[C-]1/[NH+]=C\O
0.0, 4.7 ± 0.7, 18.4 ± 0.7, 35.4 ± 0.7, 46.3 ± 0.7, 46.9 ± 0.7

C=C([O-])C(=[NH2+])C#N < N#C/C(N)=C1\CO1 < NC1=C=NCC1=O < N#CC(=N)[C-]1C[OH+]1
0.0, 10.9 ± 0.5, 28.8 ± 2.1, 58.0 ± 0.5